Computed reactions, easiest found (gas phase, electronic energies; reactants and products apart; closed-shell steps only)

Reactant: CCNOC(C)=C=O
Product: CC(=O)C=O.CC=N
Barrier: 20.5 ± 0.6 kcal/mol
Reaction energy: -41.2 ± 0.6 kcal/mol

Reactant: CCNOC(C)=C=O
Product: CC1(C=O)CCNO1
Barrier: 54.6 ± 0.6 kcal/mol
Reaction energy: -27.0 ± 0.6 kcal/mol

Reactant: [SiH3]C1CCCCC1
Product: C1C[C@H]2CC[C@@H]1[SiH2]2.[H][H]
Barrier: 86.5 ± 0.5 kcal/mol
Reaction energy: 25.3 ± 0.5 kcal/mol

Reactant: [SiH3]C1CCCCC1
Product: C1CC[C@H]2[SiH2][C@H]2C1.[H][H]
Barrier: 97.7 ± 0.5 kcal/mol
Reaction energy: 47.5 ± 0.5 kcal/mol

Reactant: [SiH3]C1CCCCC1
Product: C1CCC[SiH2]CC1
Barrier: 110.4 ± 2.1 kcal/mol
Reaction energy: -4.2 ± 0.5 kcal/mol

Reactant: [SiH3]C1CCCCC1
Product: CCCCCC=[SiH2]
Barrier: 116.0 ± 0.5 kcal/mol
Reaction energy: 37.6 ± 0.5 kcal/mol

Reactant: [SiH3]C1CCCCC1
Product: C=CCCCC[SiH3]
Barrier: 116.5 ± 0.6 kcal/mol
Reaction energy: 19.3 ± 0.5 kcal/mol

Reactant: CC1=C(O)SNCC1
Product: C=C(C)C(O)=S.C=N
Barrier: 43.8 ± 0.6 kcal/mol
Reaction energy: 15.7 ± 0.6 kcal/mol

Reactant: CC1=C(O)SNCC1
Product: CC(=C=O)CCNS
Barrier: 56.2 ± 0.6 kcal/mol
Reaction energy: 16.5 ± 0.6 kcal/mol

Reactant: CC1=C(O)SNCC1
Product: CC1CCNSC1=O
Barrier: 57.7 ± 0.6 kcal/mol
Reaction energy: -13.2 ± 0.6 kcal/mol

Reactant: CC1=C(O)SNCC1
Product: CC(CC=N)C(O)=S
Barrier: 59.8 ± 0.6 kcal/mol
Reaction energy: -10.0 ± 0.6 kcal/mol

Reactant: CC1=C(O)SNCC1
Product: C=C1CCNSC1=O.[H][H]
Barrier: 61.8 ± 0.6 kcal/mol
Reaction energy: 26.3 ± 0.6 kcal/mol

Reactant: C/C([O-])=C/C(=O)Cc1ccc(N)cc1
Product: C=C([O-])C(C(C)=O)c1ccc(N)cc1
Barrier: 69.7 ± 1.0 kcal/mol
Reaction energy: 18.2 ± 1.0 kcal/mol

Reactant: C#C[SiH](NOOC)OC
Product: C#C[SiH](OC)OC.N=O
Barrier: 11.8 ± 0.7 kcal/mol
Reaction energy: -40.4 ± 2.1 kcal/mol

Reactant: C#C[SiH](NOOC)OC
Product: C#C[Si](N)(OC)OOC
Barrier: 52.9 ± 0.7 kcal/mol
Reaction energy: -77.2 ± 0.6 kcal/mol

Reactant: CC[C@@H]1S[C@@H](C)CC/C1=C\F
Product: CC/C=C(\CF)CCC(C)=S
Barrier: 56.9 ± 0.8 kcal/mol
Reaction energy: 17.9 ± 0.8 kcal/mol

Reactant: CC[C@@H]1S[C@@H](C)CC/C1=C\F
Product: C=C.CC1CCC(CF)=CS1
Barrier: 63.8 ± 0.8 kcal/mol
Reaction energy: 25.0 ± 0.8 kcal/mol

Reactant: CC[C@@H]1S[C@@H](C)CC/C1=C\F
Product: C=CCC/C(=C\F)C(S)CC
Barrier: 80.5 ± 0.8 kcal/mol
Reaction energy: 23.8 ± 0.8 kcal/mol

Reactant: CC[C@@H]1S[C@@H](C)CC/C1=C\F
Product: CC/C=C(\CCC=S)C(C)F
Barrier: 96.0 ± 0.8 kcal/mol
Reaction energy: 18.6 ± 0.8 kcal/mol

Reactant: C1=C2OC2CC1.CC(N)(F)C=S
Product: C[C@@](F)(C=S)NC1=CCC[C@H]1O
Barrier: 17.7 ± 0.8 kcal/mol
Reaction energy: -83.6 ± 0.9 kcal/mol

Reactant: NC[C@H]1CC[C@@H](C2CC2)CC1
Product: C=CC[C@H]1CC[C@@H](CN)CC1
Barrier: 77.1 ± 2.1 kcal/mol
Reaction energy: -4.8 ± 0.8 kcal/mol

Reactant: NC[C@H]1CC[C@@H](C2CC2)CC1
Product: C/C=C/[C@H]1CC[C@@H](CN)CC1
Barrier: 77.2 ± 2.1 kcal/mol
Reaction energy: -7.1 ± 0.8 kcal/mol

Reactant: NC[C@H]1CC[C@@H](C2CC2)CC1
Product: C=C1CCC(C2CC2)CC1.N
Barrier: 80.8 ± 0.8 kcal/mol
Reaction energy: 16.8 ± 0.8 kcal/mol

Reactant: NC[C@H]1CC[C@@H](C2CC2)CC1
Product: C1CCC(C2CC2)CC1.C=N
Barrier: 109.0 ± 0.8 kcal/mol
Reaction energy: 21.5 ± 0.8 kcal/mol

Reactant: NC[C@H]1CC[C@@H](C2CC2)CC1
Product: CCC(CC/C=C\N)C1CC1
Barrier: 122.1 ± 2.2 kcal/mol
Reaction energy: 16.9 ± 0.8 kcal/mol

Reactant: NC[C@H]1CC[C@@H](C2CC2)CC1
Product: CCC(CN)CCC=C1CC1
Barrier: 131.2 ± 0.8 kcal/mol
Reaction energy: 31.9 ± 0.8 kcal/mol

Reactant: CCC#CF.O[SiH]1COC1
Product: CC/C=C(\F)O[SiH]1COC1
Barrier: 47.6 ± 0.7 kcal/mol
Reaction energy: -47.8 ± 0.7 kcal/mol

Reactant: CCC#CF.O[SiH]1COC1
Product: CC/C(=C\F)O[SiH]1COC1
Barrier: 48.3 ± 0.7 kcal/mol
Reaction energy: -40.9 ± 0.7 kcal/mol

Reactant: N#CC[C@H]1CC[C@@H](CCl)CC1
Product: C=C1CCC(CC#N)CC1.Cl
Barrier: 60.2 ± 0.8 kcal/mol
Reaction energy: 16.3 ± 0.8 kcal/mol

Reactant: N#CC(=O)C(F)=C=C1CN1O
Product: N#CC(=O)C(F)C#CCN=O
Barrier: 42.2 ± 0.8 kcal/mol
Reaction energy: -11.2 ± 0.8 kcal/mol

Reactant: CC12CC(=CO1)NN2
Product: CC(=N)CC(=N)C=O
Barrier: 1.1 ± 0.6 kcal/mol
Reaction energy: -80.1 ± 0.6 kcal/mol

Reactant: CC12CC(=CO1)NN2
Product: CC12C[C-]3C(O1)[NH+]3N2
Barrier: 14.1 ± 0.6 kcal/mol
Reaction energy: -5.3 ± 0.6 kcal/mol